Easiest calculated reactions found for COCS(C)=O, by partner (gas phase, electronic energies; reactants and products apart; closed-shell steps only)

- methanol → C.COCS(=O)OC (barrier 75.6 ± 0.6 kcal/mol, reaction energy -5.5 ± 0.6 kcal/mol)
- methylamine → CNCOC.CSO (barrier 55.9 ± 2.1 kcal/mol, reaction energy -5.1 ± 0.6 kcal/mol)
- formaldehyde oxide → COCS1(C)OCOO1 (barrier -5.0 ± 0.7 kcal/mol, reaction energy -16.6 ± 0.7 kcal/mol)
- nitrone → CO[CH-][S+](C)OCN(C)O (barrier 30.3 ± 0.7 kcal/mol, reaction energy 12.8 ± 0.7 kcal/mol)
- 2-methoxybutadiene → C=C(CCO[S+](C)[CH-]OC)OC (barrier 65.9 ± 0.8 kcal/mol, reaction energy 15.0 ± 0.8 kcal/mol)
- cyclopentadiene → COC(C1C=CCC1)S(C)=O (barrier 51.2 ± 0.8 kcal/mol, reaction energy -21.0 ± 0.8 kcal/mol)